Isomers by computed energy, kcal/mol (gas phase, no zero-point energy; best shapes found; ±0.6 kcal/mol)

CCNCCC(C)=N  0
CCNC/C=C(/C)N  2
C=C(N)CCNCC  4
CCN1CCC1(C)N  7